[1,3] hydrogen shift: 15 computed examples (gas phase, no zero-point energy; closed-shell steps only; ±0.6 kcal/mol)

(reaction energy, barrier; kcal/mol)
CN(C)C(O)S → C[NH+](C)C(O)[S-]: 9.5, 25.7
N=C(CN)OCC(N)=O → N=C(O)COC(=N)CN: 7.8, 47.5
CC(C)CC(=N)OCC(N)=O → CC(C)CC(=N)OCC(=N)O: 11.5, 50.5
NCC1(Cl)CCC1=C=CO → NCC1(Cl)CC/C1=C/C=O: -23.0, 50.5
N=CC(=O)CC=S → N=C/C(O)=C\C=S: -4.5, 58.6
CO/C(CCl)=C(\C)O → COC(CCl)C(C)=O: -10.3, 60.1
N#CCCOC(=N)C[SiH3] → N#CCCO/C(N)=C/[SiH3]: 8.2, 64.6
CCC(=N)OCCC(C)=O → CCC(=N)OC/C=C(\C)O: 11.0, 66.9
CC(=N)C1=C(C)C1 → C=C(N)C1=C(C)C1: 2.6, 68.0
CNCC(=O)PC → CN/C=C(/O)PC: 9.1, 68.9
COC(=N)CSC → CO/C(N)=C\SC: 14.9, 69.1
N=C(CC1CC1)OCC(N)=O → N=C(CC1CC1)O/C=C(\N)O: 27.8, 70.0
N=C(CC1CO1)OCCCO → N/C(=C\C1CO1)OCCCO: 11.3, 71.5
O=C1C=NCON1 → OC1=C=NCON1: 58.6, 72.9
CC(=N)OCC(=O)O → CC(=N)OC=C(O)O: 25.6, 76.6